Calculated reactions (gas phase, electronic energies; relative to separate molecules; from a machine-learned potential)

C=C[CH:3]=[CH2:4].FC(F)(F)O/[CH:2]=C/C=[CH2:1] → C=C[C@H:3]1[C@@H:2](OC(F)(F)F)C=C[CH2:1][CH2:4]1 ([4+2] cycloaddition): formed C1-C4, C2-C3; barrier 20 ± 1 kcal/mol

C(C=[CH2:4])=[CH2:3].C=C/[CH:1]=[CH:2]/OC(F)(F)F → C=C[C@H:1]1[C@H:2](OC(F)(F)F)[CH2:4]C=C[CH2:3]1 ([4+2] cycloaddition): formed C1-C3, C2-C4; barrier 23 ± 1 kcal/mol

C=C/[CH:1]=[CH:2]/OC(F)(F)F.C=C[CH:3]=[CH2:4] → C=C[C@H:1]1[CH:2](OC(F)(F)F)[C@H:3](C=C)[CH2:4]1 ([2+2] cycloaddition): formed C1-C4, C2-C3; barrier 42 ± 2 kcal/mol